Isomers by computed energy, eV (electronic energies, gas phase; best shapes found)

CB1OC=CC1C < C=C/C=C\OBC < C[BH-]1[O+]=CC=C1C < C[B-]1=C(C)CC=[O+]1
0.00, 0.98 ± 0.02, 1.01 ± 0.02, 1.80 ± 0.02

CCSC(C)(CC)N=O < CCSC(C)(C)CN=O < CC[N+](=O)C(C)([S-])CC
0.00, 0.16 ± 0.03, 0.53 ± 0.03

C[NH+]1[BH2-]CC1(N)O < CN[BH2-]CC(=[NH2+])O < CN1[BH2-]CC1([NH3+])O
0.00, 0.33 ± 0.02, 1.43 ± 0.02

C[C@@H]1CC(=N)[C@H](C)N1 < C=CC(=N)CC(C)N < C=CNC(C)C(=C)N < C[C@@H]1C[C@@]2(N)[C@H](C)N12
0.00, 0.57 ± 0.02, 0.82 ± 0.02, 1.33 ± 0.02

C#Cn1cccc1CC < C#CN1CC=C/C1=C\C < C#CN1CCC=C1C=C < C=CC12C=CCN1C2=C < CC1C=[C-][N+]2=C1C=CC2 < C#C[NH+]1C=C[CH-]/C1=C\C
0.00, 0.70 ± 0.03, 0.93 ± 0.03, 0.97 ± 0.03, 1.18 ± 0.03, 3.42 ± 0.03

CN1CC(Cl)=CC1Cl < C=C(Cl)C(Cl)/C=N/C < CN1C[C@@]2(Cl)[C@@H](Cl)[C@@H]12
0.00, 0.56 ± 0.03, 1.69 ± 0.02

C=NC(=S)/N=C\O < C=N/C(S)=N/C=O < C=[NH+]C(=S)/N=C\[O-]
0.00, 0.13 ± 0.02, 0.45 ± 0.02

N=c1cnsnc1 < C=NS/N=C\C#N < NC1=C=NSN=C1 < N=c1[c-][nH+]snc1
0.00, 0.88 ± 0.02, 1.82 ± 0.03, 2.04 ± 0.02

C=NN < CN=N < C=[NH+][NH-]
0.00, 0.10 ± 0.01, 0.90 ± 0.01

C[C@@]1(N)CCC[C@@H](Cl)C1 < C[C@@]1(N)CCC[C@H]1CCl < CC(=N)CCCC(C)Cl < C[C@@]1([NH3+])[CH-]CC[C@@H](Cl)C1
0.00, 0.39 ± 0.03, 0.64 ± 0.03, 3.36 ± 0.03